Computed reactant, transition state and product (electronic energies, gas phase; from a machine-learned potential, ±0.6 kcal/mol)

CCCN(CO)C(C)=O → C=O.CCC/N=C(\C)O (loss of formaldehyde)

Reactant (Å):
C -0.6 2.4 1.5
C -0.5 0.9 1.1
C -0.2 0.8 -0.4
N -0.2 -0.6 -0.8
C -1.4 -1.4 -0.9
O -1.7 -2.1 0.2
C 0.9 -1.4 -0.8
C 2.3 -0.7 -0.7
O 0.9 -2.6 -0.9
H 0.4 2.9 1.3
H -0.8 2.5 2.6
H -1.4 2.9 1.0
H 0.3 0.4 1.7
H -1.4 0.4 1.4
H -1.0 1.3 -1.0
H 0.7 1.3 -0.7
H -2.2 -0.6 -1.0
H -1.4 -2.0 -1.8
H -1.0 -2.8 0.2
H 2.4 0.0 -1.5
H 2.3 -0.1 0.3
H 3.0 -1.4 -0.7

Transition state (Å), 30 kcal/mol above it:
C -0.4 2.7 1.1
C -0.4 1.2 1.0
C -0.2 0.7 -0.4
N -0.2 -0.7 -0.6
C -1.9 -1.7 -0.6
O -1.8 -2.8 -0.1
C 0.8 -1.4 -0.5
C 2.2 -0.9 -0.4
O 0.8 -2.7 -0.5
H 0.5 3.2 0.7
H -0.6 3.0 2.1
H -1.3 3.1 0.5
H 0.4 0.8 1.6
H -1.3 0.8 1.4
H -1.0 1.1 -1.1
H 0.7 1.2 -0.9
H -2.5 -0.9 -0.1
H -2.0 -1.6 -1.7
H -0.2 -3.0 -0.4
H 2.4 -0.2 -1.2
H 2.4 -0.4 0.5
H 2.9 -1.7 -0.5

Product (Å), at 24 kcal/mol:
C -0.1 3.0 0.9
C -0.2 1.5 0.9
C 0.0 0.9 -0.5
N -0.2 -0.5 -0.4
C -2.8 -2.4 -0.1
O -2.0 -3.4 -0.1
C 0.8 -1.3 -0.5
C 2.3 -0.9 -0.6
O 0.7 -2.6 -0.4
H 0.9 3.3 0.5
H -0.2 3.5 1.8
H -0.8 3.5 0.2
H 0.5 1.1 1.6
H -1.2 1.2 1.3
H -0.7 1.3 -1.2
H 1.0 1.2 -0.8
H -3.9 -2.6 0.0
H -2.4 -1.4 -0.2
H -0.3 -2.8 -0.3
H 2.4 -0.4 -1.6
H 2.6 -0.2 0.1
H 2.9 -1.8 -0.6

Changing bonds at start, saddle and product (Å; atoms numbered as listed): N4–C5 1.45, 1.96, 3.23; O6–H19 0.96, 1.61, 1.84; O9–H19 2.22, 1.00, 0.98